Addition, calculated reaction energy and barrier (electronic energies, gas phase; relative to separate molecules; closed-shell steps only)

(reaction energy, barrier; kcal/mol)
C/C=C\F.C=C(S)N=N → CCC(F)CC(=S)N=N: -23.8 ± 0.6, 27.9 ± 0.6
O=CCC(=O)F.Sc1cs[nH][nH][nH]1 → O=C(F)CC(O)n1[nH][nH]c(S)cs1: -11.0 ± 0.9, 30.1 ± 0.9
C=NC(=O)N=O.COC1(C)CN1 → C/N=C(/N=O)OCC1(OC)CN1: -6.8 ± 2.2, 59.4 ± 2.2
FC1=NNN1.S=C/C=C/Cl → F[C@]1([C@@H](C=S)CCl)N=NN1: -26.8 ± 0.7, 33.9 ± 0.7
FC1=NNN1.S=C/C=C/Cl → F[C@]1([C@@H](S)/C=C/Cl)N=NN1: -24.5 ± 0.7, 25.0 ± 0.7